Computed reactions, easiest found (gas phase, no zero-point energy; products apart; machine-learned potential, ±0.6 kcal/mol)

From CCC(=C=S)CNC
  CCC1=C([S-])[NH+](C)C1   barrier 13.2 kcal/mol, reaction energy 9.1 kcal/mol  (ring closure (ring of 4))
  CCC1=C(S)CNC1   barrier 55.1 kcal/mol, reaction energy -19.8 kcal/mol
  C=C.CNCC#CS   barrier 57.6 kcal/mol, reaction energy 41.0 kcal/mol  (loss of ethylene)